Isomers by computed energy, kcal/mol (electronic energies, gas phase; best shapes found; ±0.6 kcal/mol)

isomer,energy
C/N=C(\C)C(=O)S,0.0
C/N=C(\C)C(O)=S,0.8
C=N/C(C)=C(/O)S,17.0

---

isomer,energy
CS/C=C\C(=O)O,0.0
OC(O)=CC1CS1,18.3
CO/C(O)=C\C=S,27.3
CSC1C=C(O)O1,40.2
CSC=C=C(O)O,43.7

---

isomer,energy
O=S(=O)(O)Cc1ccccc1,0.0
C=C1C=CC=CC1OS(=O)O,45.0
O=S(O)(O)=Cc1ccccc1,47.6

---

isomer,energy
CC1=NN[C@@H](C(=O)O)[C@@H]1F,0.0
C[C@@]12NN[C@@H](C(=O)O1)[C@@H]2F,9.9
CC1=C(F)C(C(=O)O)NN1,17.5
C=C1OC(=O)[C@H](NN)[C@@H]1F,23.4
C=C1NNC(CF)C(=O)O1,25.5
CC(=O)[C@@H](F)[C@H](C=O)N=N,35.6
C[C@]12O[C@@]3(O)[C@H](NN31)[C@@H]2F,58.2
C[C@@]12N[NH2+]C(=C([O-])O1)[C@@H]2F,61.8

---

isomer,energy
C/C(N)=C1\COC(C)O1,0.0
CC(=N)[C@@]1(CO)O[C@H]1C,13.6
C=CO/C(CO)=C(/C)N,17.9

---

isomer,energy
C=C(C)/N=C\C=C=C=S,0.0
CC(C)=NC=C=C=C=S,2.8
CC1(C)N=CC#CC1=S,16.9